Lowest calculated barriers found (gas phase, no zero-point energy; reactants and products apart; from a machine-learned potential)

product, barrier, reaction energy (kcal/mol)

Start: C=CCSCOC#CCl
C=CCSCC(Cl)=C=O	40 ± 1	-43 ± 1
C=CC.S=COC#CCl	41 ± 1	+15 ± 1
C=C1CSCO[C]C1Cl	64 ± 2	-1 ± 1


Start: C=N[C@H]1[C@H]2C[C@H]21.CC/C=C/C=N
C=N[C@H]1[C@H]2C[C@@]12[C@H](/C=C\N)CC	51 ± 1	-21 ± 1
C=N[C@H]1[C@H]2C[C@@]12[C@@H](/C=C\N)CC	52 ± 1	-22 ± 1
C=N[C@H]1[C@H]2C[C@@]12N/C=C\CCC	65 ± 1	-11 ± 1
C=N[C@H]1[C@H]2C[C@@]12[C@H](CC)CC=N	80 ± 1	-21 ± 1


Start: C[B-]1(/[NH+]=N\C2CC2Cl)COC1=S
C[B-](C#[S+])(CO)/N=N\C1CC1Cl	45 ± 1	+24 ± 1
COC(=S)B(C)/N=N\[C@H]1C[C@H]1Cl	54 ± 1	-14 ± 1
CB(COC=S)/N=N/[C@H]1C[C@H]1Cl	55 ± 1	-4 ± 1